Calculated relative energies of isomers, kcal/mol (gas phase, no zero-point energy; best shapes found; from a machine-learned potential, ±0.4 kcal/mol)

COC(=O)CCC(=O)O < CCC(=O)OC(=O)OC < COC1(O)CCC(=O)O1 < COC(=O)CC=C(O)O < CO/C(O)=C/CC(=O)O < CO/C(O)=C\CC(=O)O < COC(=O)C1CC1(O)O < COC1=CCC(O)(O)O1 < COC1(O)CC=C(O)O1
0.0, 10.9, 12.5, 25.0, 26.5, 29.5, 36.4, 36.5, 37.8